Computed reactant, transition state and product (gas phase, electronic energies; from a machine-learned potential, ±0.4 kcal/mol)

COCC(CCO)C(=O)O → COCC1CCOC1(O)O

Start (Å)
C 1.24 0.41 -0.03
C 0.02 -0.47 -0.21
C -0.25 -0.71 -1.68
O -0.62 -1.76 -2.15
O -0.05 0.38 -2.43
O 1.56 0.41 1.34
C 2.68 1.23 1.61
C -1.21 0.14 0.48
C -2.42 -0.78 0.55
O -3.05 -0.98 -0.70
H 1.03 1.43 -0.37
H 2.09 0.03 -0.61
H 0.23 -1.45 0.23
H -0.30 0.14 -3.33
H 2.48 2.27 1.32
H 2.87 1.18 2.68
H 3.56 0.88 1.07
H -0.90 0.38 1.50
H -1.49 1.06 -0.02
H -3.18 -0.32 1.19
H -2.15 -1.74 1.00
H -2.52 -1.60 -1.21

Saddle point (Å), 43.0 kcal/mol above the start
C 1.15 0.45 -0.06
C -0.07 -0.45 -0.01
C -0.66 -0.70 -1.39
O -0.73 -1.91 -1.90
O -0.47 0.32 -2.24
O 1.68 0.52 1.25
C 2.83 1.33 1.29
C -1.19 0.10 0.87
C -2.40 -0.73 0.48
O -2.35 -0.79 -0.94
H 0.87 1.45 -0.41
H 1.90 0.05 -0.75
H 0.24 -1.43 0.37
H -0.71 -0.02 -3.11
H 2.61 2.35 0.98
H 3.18 1.34 2.32
H 3.62 0.93 0.65
H -0.95 0.03 1.93
H -1.37 1.14 0.62
H -3.34 -0.28 0.78
H -2.34 -1.74 0.90
H -1.88 -1.80 -1.43

Product (Å), 5.5 kcal/mol from the start
C 1.14 0.32 -0.06
C -0.16 -0.42 0.08
C -0.92 -0.63 -1.22
O -0.44 -1.64 -2.06
O -0.88 0.55 -1.95
O 1.76 0.33 1.21
C 2.98 1.04 1.17
C -1.23 0.26 0.93
C -2.50 -0.45 0.47
O -2.23 -0.97 -0.84
H 0.95 1.35 -0.40
H 1.78 -0.17 -0.80
H 0.05 -1.42 0.48
H -1.34 0.39 -2.77
H 2.82 2.08 0.88
H 3.41 1.01 2.17
H 3.68 0.58 0.46
H -1.05 0.16 2.00
H -1.27 1.32 0.68
H -3.36 0.21 0.41
H -2.75 -1.30 1.12
H -0.85 -2.46 -1.75

Bond lengths, start to saddle to product (Å; atoms in order): O10–H22 0.96, 1.21, 2.22; C3–O10 2.98, 1.75, 1.41; O4–H22 2.12, 1.25, 0.96